Easiest reactions found, calculated (electronic energies, gas phase; machine-learned potential, ±0.6 kcal/mol)

product, reaction energy, barrier (kcal/mol)

C=C[C@]1(C)O[C@@]1(O)F
C/C=C(/C)OC(=O)F	-28.7	34.2
C=CC(C)(O)C(=O)F	-23.5	37.0